Computed barriers and reaction energies (gas phase, electronic energies; reactants and products apart; machine-learned potential)

C1OC[PH:1]CS1.CC(C)(F)[CH:2]=[S:3] → CC(C)(F)[CH2:2][S:3][P:1]1COCSC1 (addition): broken P1–H4; formed P1–S3, H4–C2; barrier 32.5 ± 0.9 kcal/mol; reaction energy -40.5 ± 0.8 kcal/mol

C1OC[PH:1]CS1.C[C:2](C)(F)[CH:3]=S → C[CH:2](C)F.S=[CH:3][P:1]1COCSC1 (exchange): broken P1–H4, C2–C3; formed P1–C3, H4–C2; barrier 64.1 ± 0.8 kcal/mol; reaction energy -2.4 ± 0.8 kcal/mol

C[CH2:1][O:2][N:3]1C=[CH:4]1 → C1=[N:3][CH2:4]1.C[CH:1]=[O:2] (loss of acetaldehyde): broken C1–H5, O2–N3; formed C4–H5; barrier 16.4 ± 0.4 kcal/mol; reaction energy -46.0 ± 0.4 kcal/mol

CC[O:1][N:2]1C=[CH:3]1 → CC[O:1][CH:3]1C=[N:2]1 ([1,3] shift of a group): broken O1–N2; formed O1–C3; barrier 21.8 ± 0.5 kcal/mol; reaction energy -55.8 ± 0.4 kcal/mol

C1=[CH:5][N:4]1[O:3][CH2:2][CH3:1] → C1=[N:4][CH:5]1[CH3:1].[CH2:2]=[O:3] (loss of formaldehyde): broken C1–C2, O3–N4; formed C1–C5; barrier 54.8 ± 0.4 kcal/mol; reaction energy -40.5 ± 0.4 kcal/mol